Calculated barriers (gas phase, no zero-point energy; relative to separate molecules; closed-shell steps only)

NCC(=O)C[SiH2]N

| product | barrier (kcal/mol) |
|---|---|
| C=C(CN)O[SiH2]N | 25.0 ± 0.5 |
| N.O=C1CN[SiH2]C1 | 38.7 ± 0.5 |
| N[SiH]1CC(=O)CN1.[H][H] | 48.4 ± 0.5 |
| NC/C(O)=C/[SiH2]N | 61.6 ± 0.5 |
| C=[SiH]N.NCC=O | 65.2 ± 0.5 |
| N/C=C(/O)C[SiH2]N | 67.1 ± 0.5 |

---

NC(=O)C(c1ccccc1)C(F)(F)F

| product | barrier (kcal/mol) |
|---|---|
| N=C(O)C(c1ccccc1)C(F)(F)F | 47.4 ± 1.0 |
| FC(F)(F)/C=C1/C=CC=CC1.N=C=O | 73.2 ± 1.0 |
| FC(F)(F)Cc1ccccc1.N=C=O | 85.5 ± 1.0 |
| O=C1N[C@@H]2C=CC=C[C@H]2[C@H]1C(F)(F)F | 90.4 ± 1.0 |
| O=C1N[C@@H]2CC=CC=C2[C@H]1C(F)(F)F | 91.3 ± 1.0 |

---

C#C/C=C/C#N.NO

| product | barrier (kcal/mol) |
|---|---|
| N#C/C=C/[C-]=C\[NH2+]O | 27.2 ± 0.6 |
| C=C=CC(C#N)NO | 43.3 ± 0.6 |
| C=C(/C=C/C#N)ON | 47.5 ± 0.6 |
| C#C/C=C/C(=N)NO | 51.2 ± 0.6 |

---

COC(=O)/C=C\C#N.Cl

| product | barrier (kcal/mol) |
|---|---|
| COC(O)(Cl)/C=C\C#N | 22.3 ± 0.6 |
| COC(=O)/C=C\C(=N)Cl | 38.0 ± 0.7 |
| COC(=O)C(Cl)C=C=N | 45.2 ± 0.7 |
| COC(=O)C(Cl)CC#N | 49.3 ± 0.6 |
| COC(=O)CC(Cl)C#N | 49.4 ± 0.6 |

---

COc1ccc(/C=C/C#N)cc1.O

| product | barrier (kcal/mol) |
|---|---|
| COc1ccc(C(O)CC#N)cc1 | 54.2 ± 0.9 |

---

CCCCC(N)(O)CC

| product | barrier (kcal/mol) |
|---|---|
| CCCCC(=O)CC.N | 40.9 ± 0.7 |
| CCCCC(=N)CC.O | 51.5 ± 0.6 |
| CCC/C=C(\N)CC.O | 55.4 ± 0.6 |
| CCC(N)=O.CCCC | 77.2 ± 0.7 |
| C/C=C(\O)CCCC.N | 80.7 ± 0.6 |
| CCC(=N)O.CCCC | 96.3 ± 0.6 |

---

COCCNC=C=C=O

| product | barrier (kcal/mol) |
|---|---|
| COCC/N=C/C=C=O | 43.4 ± 0.6 |
| COC/C=[NH+]\C=C=C[O-] | 61.5 ± 0.6 |
| C=COC.N=CC=C=O | 62.2 ± 0.7 |
| C=COC.NC=C=C=O | 88.3 ± 0.6 |
| C=NC=C=C=O.COC | 103.7 ± 0.6 |

---

N#CCC(CCO)c1ccccc1

| product | barrier (kcal/mol) |
|---|---|
| N#CC[C@@H]1CCO[C@@]12C=CC=CC2 | 70.2 ± 0.9 |